Isomers by computed energy, kcal/mol (electronic energies, gas phase; best shapes found)

| isomer | energy |
|---|---|
| CN1CCNC1C=S | 0.0 |
| C=NCCN/C=C/S | 6.7 ± 0.6 |
| C=NC(C=S)N(C)C | 16.5 ± 0.6 |
| CN1CC[NH2+]C1[C-]=S | 59.2 ± 2.1 |
| CN1[CH-]C[NH2+]C1C=S | 60.3 ± 2.1 |

| isomer | energy |
|---|---|
| CC(=[NH2+])CN | 0.0 |
| CC(=N)C[NH3+] | 5.7 ± 0.3 |
| CC(N)C=[NH2+] | 8.6 ± 0.3 |
| CC1([NH3+])CN1 | 29.5 ± 0.3 |

| isomer | energy |
|---|---|
| C/C=C/CCC(=O)F | 0.0 |
| CC1=CCCC(F)O1 | 3.5 ± 0.6 |
| CC(=O)CC/C=C\F | 14.6 ± 0.6 |
| C/C(O)=C/C/C=C\F | 25.3 ± 0.6 |
| C=C=CCCC(O)F | 33.6 ± 0.6 |

| isomer | energy |
|---|---|
| CC1N=C(F)C(C=O)=C1O | 0.0 |
| CC1(O)C=C(C=O)C(F)=N1 | 14.5 ± 0.7 |
| CC1=NC(F)=C(C=O)C1O | 15.3 ± 0.7 |
| CC1=C(O)C(C=O)C(F)=N1 | 17.1 ± 0.7 |
| C=C1N=C(F)[C@H](C=O)[C@H]1O | 20.3 ± 0.7 |

| isomer | energy |
|---|---|
| CC(=O)CC(=[NH2+])C1CO1 | 0.0 |
| [NH2+]=C(CCC=O)C1CO1 | 4.5 ± 0.6 |
| CC(=O)C(=[NH2+])CC1CO1 | 9.0 ± 0.6 |
| [NH2+]=C(C[C@H]1CO1)[C@@H]1CO1 | 28.6 ± 0.6 |
| N=C(C[C@H]1C[OH+]1)[C@@H]1CO1 | 61.4 ± 0.6 |

| isomer | energy |
|---|---|
| CC[C@H](C)[C@H](C)CC(C)=O | 0.0 |
| CC[C@H](C)[C@@H](C)CC(C)=O | 0.1 ± 0.4 |
| CC[C@H](C)[C@@H]1C[C@](C)(O)C1 | 13.6 ± 0.4 |

| isomer | energy |
|---|---|
| CN1CSC(=N)C1 | 0.0 |
| C=NCC(=S)CN | 19.7 ± 0.5 |
| NC12CN(CS1)C2 | 21.3 ± 0.5 |
| NC1=CN(CS)C1 | 32.3 ± 0.5 |
| C=[N+]([CH2-])CC(N)=S | 41.4 ± 0.5 |
| [NH2+]=C1CN(C[S-])C1 | 64.0 ± 0.6 |

| isomer | energy |
|---|---|
| C=C1C=CCCC1Br | 0.0 |
| CC1=C2CC[C@@H](Br)[C@H]12 | 50.8 ± 0.6 |
| C[C@]12C=C1CC[C@H]2Br | 53.0 ± 0.6 |

| isomer | energy |
|---|---|
| OCNC1OCCS1 | 0.0 |
| N=C(CO)SCCO | 3.2 ± 0.6 |
| OCC1NOCCS1 | 35.1 ± 0.6 |
| OC/C=N/OCCS | 43.3 ± 0.6 |
| [O-][NH+]1CCSC1CO | 44.9 ± 0.6 |
| C=CSC(CO)NO | 48.1 ± 0.6 |
| C=CONC(S)CO | 50.9 ± 0.6 |

| isomer | energy |
|---|---|
| CC(=[NH2+])Cc1ccccc1 | 0.0 |
| C/C=[NH+]\Cc1ccccc1 | 12.6 ± 0.7 |
| CC1=C[C@H]2C=CC=C[C@H]2[NH2+]1 | 31.2 ± 0.7 |
| CC(=N)CC1=CCC=C[CH+]1 | 45.4 ± 0.7 |